Calculated reaction energies (electronic energies, gas phase; relative to separate molecules; ±0.8 kcal/mol)

product, reaction energy (kcal/mol)

# CS(=O)c1ccc(C(C)(C)C)s1
[CH2-][S+](O)c1ccc(C(C)(C)C)s1	28
C=S(=O)=C1CC=C(C(C)(C)C)S1	64
CSC1=CC(C=O)(C(C)(C)C)S1	10

---

# C=C/C(=C1/CS1)N(C)CC
C=C1SCC=C1N(C)CC	-28
C=C/C(C(=C)[S-])=[N+](/C)CC	-2

---

# C=CC/C=C\Br.FC1CN=NS1
C[C@@H](C/C=C\Br)N1N=C[C@H](F)S1	-20
FC1C=NN(CCC/C=C\Br)S1	-16
C=CCC[C@@H](Br)N1N=C[C@H](F)S1	-20
C=CCC[C@@H](Br)N1N=C[C@@H](F)S1	-20
C[C@@H](C/C=C\Br)[C@]1(F)CN=NS1	-28
C=CCC[C@@H](Br)[C@@]1(F)CN=NS1	-26